Easiest reactions found, calculated (electronic energies, gas phase; products apart; closed-shell steps only; machine-learned potential)

C[C@H]1CO[C@@H](N)N1O

| product | barrier (kcal/mol) | reaction energy (kcal/mol) | kind |
|---|---|---|---|
| CC(CO)N(O)C=N | 55.1 ± 0.6 | 6.7 ± 0.6 |  |
| CC1=NC(N)OC1.O | 64.3 ± 0.6 | -28.1 ± 0.6 | loss of water |
| CC1COC(N)=N1.O | 69.8 ± 2.1 | -38.9 ± 0.6 | loss of water |
| CO.NC1N=CCO1 | 95.9 ± 0.6 | -7.8 ± 0.6 | loss of methanol |

N/C=C1/CCSN1

| product | barrier (kcal/mol) | reaction energy (kcal/mol) | kind |
|---|---|---|---|
| N=CC(=N)CCS | 43.0 ± 0.5 | -1.2 ± 0.5 |  |